Calculated barriers for different R in [R]CF with methoxide (substitution at carbon) (electronic energies, gas phase; relative to the pair in contact; products in contact; lowest routes found; machine-learned potential, ±0.02 eV)

R = methoxymethyl: COCCF.C[O-] → COCCOC.[F-]

barrier relative to R = H, reaction energy (eV)
cyano: -0.08, -1.07
H: 0.00, -0.66
dimethylphosphino: +0.05, -0.88
isopropyl: +0.17, -0.89
methoxymethyl: +0.17, -0.81
oxiranyl: +0.18, -0.85
allyl: +0.19, -0.74
2-thienyl: +0.23, -0.86
4-chlorophenyl: +0.23, -0.95
4-fluorophenyl: +0.25, -0.95
4-methoxyphenyl: +0.28, -0.98
(R = H: 0.42 eV)